Calculated reactions, lowest barriers found (gas phase, no zero-point energy; reactants and products apart; from a machine-learned potential)

reaction, barrier, reaction energy (kcal/mol)
N=C(F)C1=C(SN)C1>>F.N#CC1=C(SN)C1  53.1 ± 0.6  6.4 ± 0.6
N=C(F)C1=C(SN)C1>>N=[S+][C-]1C/C1=C(\N)F  60.6 ± 0.6  25.4 ± 0.6
N=C(F)C1=C(SN)C1>>N.N=C(F)C1=CC1=S  67.4 ± 2.1  7.4 ± 0.6
N=C(F)C1=C(SN)C1>>F.N=C=C1C=C1SN  74.3 ± 0.6  43.8 ± 0.6
N=C(F)C1=C(SN)C1>>NSC1=CC/1=C(\N)F  77.5 ± 0.6  21.9 ± 0.6
C=COC(F)=S.COC(C)P>>CO[C@H](C)P[C@H](C)OC(F)=S  49.2 ± 0.8  -24.4 ± 0.8
C=COC(F)=S.COC(C)P>>COC(C)PCCOC(F)=S  51.9 ± 0.8  -29.1 ± 0.8
C=COC(F)=S.COC(C)P>>C=CO[C@H](F)SP[C@@H](C)OC  54.1 ± 0.8  -21.9 ± 0.8
C=COC(F)=S.COC(C)P>>C=COC=S.COC(C)PF  68.2 ± 0.8  -16.3 ± 0.8
CS/C=C/CSC>>C=CCSC.C=S  45.8 ± 0.5  27.8 ± 0.5
C=C(F)C(N)C(O)(O)CS>>C/C(F)=C\N.O=C(O)CS  46.9 ± 0.7  4.8 ± 0.7
C=C(F)C(N)C(O)(O)CS>>C=C(F)C(N)C(=O)CS.O  51.1 ± 0.7  15.1 ± 0.7
C=C(F)C(N)C(O)(O)CS>>C/C(F)=C/N.OC(O)=CS  62.4 ± 0.7  20.3 ± 0.7
C=C(F)C(N)C(O)(O)CS>>C=C(F)C(N)/C(O)=C/S.O  67.0 ± 0.7  20.4 ± 0.7
C=C(F)C(N)C(O)(O)CS>>C=C(F)C(N)CC(=O)O.S  75.7 ± 0.7  0.4 ± 0.7
C=C(F)C(N)C(O)(O)CS>>C=C=C(N)C(O)(O)CS.F  76.6 ± 0.7  26.4 ± 0.7
C=C(F)C(N)C(O)(O)CS>>C=C(F)C(N)[C]O.C=S.O  91.1 ± 0.7  93.1 ± 0.7
COC(O)(CO)C[SiH2]F>>CO[C@]1(O)CO[Si@H](F)C1.[H][H]  39.8 ± 0.6  -11.4 ± 0.6
COC(O)(CO)C[SiH2]F>>CO.O=C(CO)C[SiH2]F  44.3 ± 0.6  12.2 ± 0.6
COC(O)(CO)C[SiH2]F>>CO.O/C=C(\O)C[SiH2]F  71.4 ± 0.6  22.4 ± 0.6
COC(O)(CO)C[SiH2]F>>COC(=O)CO.C[SiH2]F  77.2 ± 0.6  -1.9 ± 0.6
CC#CSC(C)(C)S>>CC(C)=S.CC=C=S  32.0 ± 0.6  9.1 ± 0.6
CC#CSC(C)(C)S>>C=C(C)S.CC=C=S  46.0 ± 0.6  13.5 ± 0.6
CC#CSC(C)(C)S>>CC#CS.CC(C)=S  48.5 ± 0.6  20.6 ± 0.6
CC#CSC(C)(C)S>>C=C(C)S.CC#CS  54.0 ± 2.1  25.0 ± 0.6
CC#CSC(C)(C)S>>CC=C1SC(C)(C)S1  63.8 ± 2.1  -22.0 ± 0.6
C=COCl.CN(O)C(P)Br>>C[C@H](OCl)ON(C)[C@@H](P)Br  51.9 ± 0.7  -25.7 ± 0.7
CCC(C)(O)Cl>>CCC(C)=O.Cl  31.6 ± 0.4  8.4 ± 0.4
CCC(C)(O)Cl>>C=C(Cl)CC.O  75.1 ± 0.4  19.1 ± 0.4
CCC(C)(O)Cl>>C/C=C(\C)Cl.O  77.6 ± 0.4  17.9 ± 0.4